Addition, calculated (electronic energies, gas phase; relative to separate molecules; closed-shell steps only; from a machine-learned potential)

barrier, reaction energy in kcal/mol
C1CC1=C1NO1.S=C1C=CPC1>>[S-]C1=CC(C2(C3=[NH+]O3)CC2)PC1  19.9 ± 0.8  9.4 ± 2.3
C=C1COC1S.FC/C=C\CCl>>C[C@@]1([C@H](/C=C\Cl)CF)CO[C@H]1S  39.1 ± 2.2  -30.6 ± 0.8
C=C1SC12CN2.CO/C(Cl)=C/O>>CO[C@@](Cl)(C=O)C[C@@H]1S[C@@]12CN2  32.9 ± 0.9  -41.4 ± 0.8
C=C1ONC1=C=S.CC(S)SCO>>CC1=C(C(=S)CC(S)SCO)NO1  56.1 ± 2.2  -40.6 ± 0.9
CC(F)C(F)=S.CC1OC12C=C2>>C/C(F)=C(\F)S[C@@H]1C[C@@]12O[C@@H]2C  19.9 ± 0.8  -36.1 ± 0.8
O=C(Cl)C1=CC1.OC1(Br)CCC1>>O=C(Cl)C1(OC2(Br)CCC2)CC1  43.1 ± 0.8  -42.4 ± 0.8
N#CC1CN1.OC1=CCOP1>>OC1=POC[C@@H]1/N=C/[C@@H]1CN1  31.3 ± 0.8  -8.7 ± 0.8
C=C/N=C/OC.Sc1ccco1>>CO/C=N/[C@@H](C)[C@H]1C=COC1=S  19.1 ± 0.8  -20.0 ± 0.9
CO[Si]1(O)C=C1.N=CCF>>CO[Si]1(OC(N)CF)C=C1  29.6 ± 0.8  -14.7 ± 0.7
O=C(F)SCP.OCC(F)(Cl)Cl>>OC(F)(OCC(F)(Cl)Cl)SCP  45.1 ± 0.9  2.7 ± 0.8
CCCC1C=N1.F/C(Cl)=C(/S)Cl>>CCCC1=CN1[C@@](S)(Cl)[C@H](F)Cl  42.8 ± 0.8  -2.2 ± 0.9
CSSC(C)=S.NN/C=C(\N)S>>CSS[C@@H](C)S[C@@H](NN)C(=N)S  14.7 ± 0.8  -21.8 ± 0.8
CNCC(C)=O.SC12C=C1C2>>CN/C=C(/C)O[C@]12C[C@@]1(S)C2  43.4 ± 0.8  -28.8 ± 0.8
C#CC(O)PS.S=C1CN1>>C#C[C@@H](O)P(S)[C@@]1(S)CN1  51.5 ± 0.8  -31.6 ± 0.7
CC(N)C#CBr.CN/N=C/CS>>CC(N)/C=C(\Br)N(C)/N=C/CS  73.7 ± 1.1  -42.4 ± 0.9
C=C(N)N.CN(C)CS>>CN(C)CSCC(N)N  68.5 ± 2.1  -13.8 ± 0.6
CCCC1C=N1.F/C(Cl)=C(/S)Cl>>CCC[C@@H]1CN1[C@](F)(Cl)C(=S)Cl  22.1 ± 0.8  -39.5 ± 0.8
CC1=NCCO1.CCC#CNN>>CCC(=C=NN)C1(C)NCCO1  21.7 ± 0.8  -22.4 ± 0.8
CB1CCC1=O.O=CC(=O)CCl>>CB1CC=C1OC(O)(C=O)CCl  23.2 ± 0.8  -10.1 ± 0.8
FC1C=NC1.O=C1NCON1>>F[C@@H]1C=N[C@H]1O[C@H]1NCON1  65.9 ± 0.8  7.6 ± 0.8
CC(N)C#CCl.CNOC(O)O>>CNO[C@@H](O)O/C(=C/Cl)[C@H](C)N  42.5 ± 0.9  -34.9 ± 0.8
C=C/C=N/CP.CC1NC=CO1>>C[C@@H]1N=C[C@H]([C@@H](C)/C=N/CP)O1  27.3 ± 0.8  -34.2 ± 0.8
CC(=O)CBr.ClC1=NNC1>>CC(O)(CBr)N1NC=C1Cl  35.0 ± 0.7  -5.8 ± 0.7
C#CC(O)PS.S=C1CN1>>C=C(C(O)PS)N1CC1=S  49.2 ± 0.7  -40.2 ± 0.7
N#CC1CN1.OC1=CCOP1>>N=C(OC1=CCOP1)C1CN1  48.3 ± 0.8  -15.6 ± 0.8